Computed reactions, easiest found (electronic energies, gas phase; closed-shell steps only; ±0.4 kcal/mol)

From C/C=C1/OC=C(C=O)C1C

| product | barrier (kcal/mol) | reaction energy (kcal/mol) | kind |
|---|---|---|---|
| C/C=C/C(C)=C(C=O)C=O | 71.2 | +6.2 |  |
| CC=C=C(C)C(C=O)C=O | 78.6 | +24.0 |  |
| C=C[C@@]12O[C@@H]1[C@H](C=O)[C@@H]2C | 96.5 | +37.7 |  |